Lowest calculated barriers found (gas phase, electronic energies; relative to separate molecules; closed-shell steps only; ±0.03 eV)

CC(=N)C(N)=O.CSSCS

| product | barrier (eV) | reaction energy (eV) |
|---|---|---|
| CSSCSC(N)(O)C(C)=N | 1.28 | 0.17 |
| CSSCSN/C(C)=C(/N)O | 1.63 | 0.64 |

C1OS[C@H]2C[C@@H]12.O/C=C(/O)CO

| product | barrier (eV) | reaction energy (eV) |
|---|---|---|
| OC[C@@](O)([CH-][OH2+])[C@@H]1[C@H]2COS[C@H]21 | 3.70 | 2.16 |